Calculated relative energies of isomers, eV (gas phase, no zero-point energy; best shapes found; from a machine-learned potential, ±0.03 eV)

CC1(Cl)CC(=O)CO/C1=C\N < C=C1C[C@@](C)(Cl)C(=O)[C@@H](N)O1 < C[C@@]1(Cl)CC(=O)CO[C@H]1C=N
0.00, 0.06, 0.17

---

ClC1CCCO1 < OCC/C=C\Cl < ClCC1CCO1
0.00, 0.63, 0.96